Calculated reactions, lowest barriers found (gas phase, no zero-point energy; machine-learned potential, ±0.7 kcal/mol)

**C=C(C(=O)BN)C1([SiH3])CC1**
- C=C1C(BN)O[SiH2]C12CC2: barrier 49 kcal/mol   energy change -31 kcal/mol
- C=C/C([SiH3])=C(\C)C(=O)BN: barrier 61 kcal/mol   energy change -7 kcal/mol
- CC1=C(BN)O[SiH2]C12CC2: barrier 63 kcal/mol   energy change -43 kcal/mol
- O=C1BNCC1C1([SiH3])CC1: barrier 95 kcal/mol   energy change -4 kcal/mol